Calculated reaction energies (electronic energies, gas phase; reactants and products apart; ±0.7 kcal/mol)

{"reactant": "C=C[C@]1(C)O[C@H]1S", "reactions_kcal_mol": [{"product": "C=CC(C)(O)C=S", "reaction_energy": -12.5}, {"product": "C/C=C(/C)OC=S", "reaction_energy": -17.0}, {"product": "C/C=C(/C)C(=O)S", "reaction_energy": -31.9}]}

{"reactant": "C1CN2NC2N1.CC(=O)F", "reactions_kcal_mol": [{"product": "C[C@](O)(F)N1[C@@H]2NCCN21", "reaction_energy": -9.6, "type": "addition"}]}

{"reactant": "C[C@H]1CC[C@]1(O)/C(S)=N/O", "reactions_kcal_mol": [{"product": "C[C@H]1CC[C@]1(O)C#[N+][O-].S", "reaction_energy": 34.0, "type": "loss of hydrogen sulfide"}, {"product": "C=CCC/C(O)=C(\\S)NO", "reaction_energy": 13.9}, {"product": "CC1CCC1=O.O/N=C\\S", "reaction_energy": 13.7}]}